Isomers by computed energy, kcal/mol (gas phase, electronic energies; best shapes found; machine-learned potential, ±0.9 kcal/mol)

C=CC([O-])(C=C)c1ccc(N)cc1 < C=CC([O-])(C=C)C1=CCC(=N)C=C1 < C=[C-]C(O)(C=C)c1ccc(N)cc1
0.0, 20.6, 24.0